Easiest reactions found, calculated (gas phase, electronic energies; relative to separate molecules; products apart, ions in contact; ±0.7 kcal/mol)

CC(N)(Cl)CN

| product | barrier (kcal/mol) | reaction energy (kcal/mol) | kind |
|---|---|---|---|
| CC(=N)CN.Cl | 21 | +19 | loss of hydrogen chloride |
| C=C(N)CN.Cl | 28 | +22 | loss of hydrogen chloride |

CC(CF)CP.NCC=O

| product | barrier (kcal/mol) | reaction energy (kcal/mol) | kind |
|---|---|---|---|
| C[C@@H](CF)CP[C@H](O)CN | 37 | -14 | addition |
| CC(CF)CPOCCN | 58 | -22 | addition |
| CC(CF)CPC=O.CN | 65 | +1 |  |
| C[C@@H](CF)[C@@H](P)[C@@H](O)CN | 78 | -13 | addition |
| CN.C[C@@H](CF)[C@@H](P)C=O | 85 | +3 |  |

NC(Br)(/N=C/S)NOCO

| product | barrier (kcal/mol) | reaction energy (kcal/mol) | kind |
|---|---|---|---|
| [Br-].[NH2+]=C(/N=C/S)NOCO | 1 | -12 | dissociation |
| N[C@@]1(Br)NOCO[C@@H](S)N1 | 48 | -3 |  |
| C=O.NC(Br)(/N=C/S)NO | 51 | +17 | loss of formaldehyde |